Calculated reaction path (gas phase, electronic energies; machine-learned potential, ±6 kJ/mol)

C=CN(C)C1=CON1C(N)F → C=CN(C)/C(C=O)=N\C(N)F (ring opening)

Start (Å)
C -1.767 -2.081 1.603
C -1.517 -0.942 0.944
N -0.446 -0.722 0.096
C 0.491 -1.798 -0.156
C -0.507 0.322 -0.790
C -1.376 1.044 -1.506
O -0.406 1.929 -1.994
N 0.600 1.121 -1.280
C 1.199 1.983 -0.283
N 2.053 1.186 0.503
F 1.871 2.972 -0.980
H -2.607 -2.124 2.276
H -1.150 -2.960 1.502
H -2.156 -0.077 1.059
H 1.248 -1.447 -0.849
H 0.969 -2.095 0.776
H -0.018 -2.665 -0.588
H -2.405 1.083 -1.807
H 0.448 2.487 0.328
H 2.819 0.837 -0.057
H 2.415 1.698 1.293

Saddle point (Å), 76 kJ/mol above the start
C -1.919 -1.738 1.681
C -1.640 -0.703 0.880
N -0.527 -0.599 0.056
C 0.398 -1.717 -0.005
C -0.498 0.372 -0.911
C -1.390 1.013 -1.713
O -0.697 2.085 -2.090
N 0.657 1.111 -1.262
C 1.363 1.730 -0.147
N 2.361 0.831 0.281
F 1.876 2.910 -0.652
H -2.803 -1.697 2.298
H -1.291 -2.611 1.750
H -2.286 0.163 0.838
H 1.157 -1.503 -0.747
H 0.883 -1.859 0.959
H -0.136 -2.631 -0.278
H -2.331 0.747 -2.167
H 0.709 2.002 0.681
H 3.028 0.670 -0.462
H 2.839 1.175 1.102

Product (Å), -234 kJ/mol from the start
C -2.472 -1.088 1.580
C -1.970 -0.258 0.660
N -0.660 -0.272 0.187
C 0.234 -1.304 0.683
C -0.296 0.614 -0.819
C -1.388 0.892 -1.841
O -1.480 1.925 -2.444
N 0.829 1.162 -1.049
C 1.910 1.073 -0.118
N 2.889 0.172 -0.606
F 2.408 2.370 -0.006
H -3.499 -0.968 1.883
H -1.892 -1.867 2.049
H -2.584 0.533 0.252
H 1.159 -1.284 0.118
H 0.447 -1.164 1.744
H -0.245 -2.276 0.554
H -2.087 0.055 -2.010
H 1.612 0.806 0.897
H 3.106 0.402 -1.568
H 3.734 0.229 -0.055

Bond lengths, start to saddle to product (Å; atoms in order): O7–N8 1.48, 1.86, 2.80